Loss of hydrogen, calculated (gas phase, electronic energies; reactants and products apart; closed-shell steps only; ±1.9 kJ/mol)

(barrier, reaction energy; kJ/mol)
C=C(CO)[SiH2]Br → OCC1=C[SiH]1Br.[H][H]: 380, 198
CNCCO[SiH3] → CNCC1O[SiH2]1.[H][H]: 365, 199
CO/C(=C\O)PC → CO/C(C=O)=P/C.[H][H]: 335, 113
COCCN=N → COCC=[N+]=[N-].[H][H]: 238, 119
CC(N)=O.CNC → C=NC.CC(N)=O.[H][H]: 313, 126
CS/C(C)=C\S → C=C(C=S)SC.[H][H]: 326, 138